Isomers by computed energy, kJ/mol (electronic energies, gas phase; best shapes found; from a machine-learned potential, ±2 kJ/mol)

BO/N=C\C(=C\N)CC < B/C(N)=C(\C=N/O)CC < BC(N)/C(=C\N=O)CC
0, 125, 222

CCC(C)C(=N)[SiH3] < C[C@@H]1CC[C@]1(N)[SiH3] < CCC(C)C(N)=[SiH2]
0, 34, 85

CCC(C)(Br)C=O < C/C=C\C(Br)OC < CC/C(Br)=C/OC
0, 85, 94